Isomers, calculated energies in kcal/mol (gas phase, electronic energies; best shapes found; ±0.6 kcal/mol)

C=C(C)C(=O)NC  0.0
C=C(C)/C(O)=N\C  14.7
CN1C(=O)C1(C)C  30.1

CN/C=C1\CCC=C1C  0.0
CNC1C=C(C)C=CC1  4.3
C=CCC(C)=C=CNC  37.2
C=CCC(C#CC)NC  39.7